Calculated relative energies of isomers, eV (electronic energies, gas phase; best shapes found; from a machine-learned potential)

C[C@H](CN)[C@H](C)N=N < C[C@H](C=N)[C@H](C)NN < C[C@H]1[C@H](C)CNN1N
0.00, 0.09 ± 0.02, 0.38 ± 0.02

---

C=CCO[SiH3] < C/C([SiH3])=C/O < C=C([SiH3])CO
0.00, 0.61 ± 0.02, 0.91 ± 0.02

---

COC1=C[C@H]2C[C@H]2[C@]1(O)F < CCC=C=C(OC)C(=O)F < COC#CCCCC(=O)F < COC1=C=CCCC1(O)F
0.00, 0.37 ± 0.03, 0.62 ± 0.03, 1.22 ± 0.03

---

CC[C@]1(C)OCC[C@@H]1O < CO[C@]1(C)OCC[C@H]1C < COC1CCOC1(C)C < COC(CC=O)C(C)C < C=CC(OC)C(C)(C)O < C=C(C)C(CCO)OC
0.00, 0.13 ± 0.02, 0.44 ± 0.02, 0.55 ± 0.02, 0.81 ± 0.02, 0.91 ± 0.02

---

CC1=COC(C)(C)C1 < C=C(C)CC(C)C=O < CC1(C)CC1(C)C=O < C=C(C)C/C(C)=C\O
0.00, 0.32 ± 0.01, 0.46 ± 0.01, 0.58 ± 0.01

---

NCC1CN=NC1 < CC1CN=NNC1 < C1NN2CC1CN2 < NCC1[CH-][NH+]=NC1
0.00, 0.44 ± 0.02, 0.96 ± 0.02, 0.99 ± 0.02

---

C=N/N=C/N < NC1CN=N1 < NC1=[NH+][N-]C1 < C1NN2NC12
0.00, 0.82 ± 0.02, 2.11 ± 0.02, 2.33 ± 0.02

---

C=C1CCN1C(=S)S < CC1=[N+](C(=S)[S-])CC1 < C=C1CC[NH+]1C(=S)[S-] < C#CCCN=C(S)S
0.00, 0.42 ± 0.02, 0.91 ± 0.02, 1.00 ± 0.02

---

CSCC(Cl)SC(=O)O < CSCC(Cl)OC(=O)S < CSC(CCl)OC(O)=S < CSCC(Cl)OC(O)=S
0.00, 0.29 ± 0.03, 0.53 ± 0.03, 0.54 ± 0.03

---

CC(=O)/C=C\O < C/C(C=O)=C/O < C[C@]12O[C@H]1[C@@H]2O
0.00, 0.28 ± 0.01, 3.13 ± 0.01